Isomers by computed energy, kJ/mol (gas phase, electronic energies; best shapes found; machine-learned potential)

isomer,energy
CCN(CF)CC(C)=O,0
C=NC[C@](C)(O)[C@H](C)F,14 ± 3
C=N[C@@H](C)[C@@](C)(O)CF,18 ± 3
C[C@@H]1N(CF)C[C@]1(C)O,37 ± 3

isomer,energy
CCC1N=C(O)C=CC1(C)C,0
CCC1=NC(O)C=CC1(C)C,49 ± 3
C/C=C1\NC(O)C=CC1(C)C,59 ± 3
C=CC(C)(C)/C(CC)=N\C=O,88 ± 3
CCC(=N)C(C)(C)/C=C\C=O,97 ± 3
CCC1=N[C@@H]2O[C@@H]2CC1(C)C,99 ± 3

isomer,energy
CCCC(C)=S,0
CCCC1CS1,8 ± 2
C=C(S)CCC,17 ± 2
CC1(S)CCC1,34 ± 2

isomer,energy
SB1CCO1,0
CC1OB1S,62 ± 2
CB(S)C=O,87 ± 2